Loss of propene: 6 computed examples (gas phase, no zero-point energy; products apart; closed-shell steps only; machine-learned potential)

reaction energy, barrier in kcal/mol
C=CC#COC(C)C | C=CC.C=CC=C=O | -10.3 ± 0.3 | 32.4 ± 0.3
C/C=C/[C@]1(N)CCC[C@@H](Cl)S1 | C=CC.N=C1CCCC(Cl)S1 | 18.7 ± 0.8 | 100.8 ± 2.1
C=CCC(C)(O)C#CC | C=CC.CC#CC(C)=O | 11.7 ± 0.4 | 45.0 ± 0.4
CC(C)N/C=C(\Br)C=O | C=CC.N=CC(Br)C=O | 32.0 ± 0.6 | 64.4 ± 0.6
C/C=C/C(N)(F)CC | C=CC.CCC(=N)F | 19.1 ± 0.6 | 101.2 ± 0.6
C/N=C(/NC(C)C)C(=O)Br | C/N=C(/N)C(=O)Br.C=CC | 22.1 ± 0.7 | 80.5 ± 0.7